Easiest computed reactions found for CSCF, by partner (gas phase, electronic energies; reactants and products apart; closed-shell steps only)

borane: C[S+](C)[BH2-]F, barrier 69 ± 2 kJ/mol, ΔE -295 ± 1 kJ/mol
silane: CSC.F[SiH3], barrier 204 ± 2 kJ/mol, ΔE -212 ± 1 kJ/mol
2-methoxybutadiene: CO/C(C)=C/CCSCF, barrier 214 ± 9 kJ/mol, ΔE -91 ± 3 kJ/mol
cyclopentadiene: CS[C@H](F)[C@@H]1C=CCC1, barrier 219 ± 3 kJ/mol, ΔE -94 ± 3 kJ/mol
formonitrile oxide: CSC(F)/C=N\O, barrier 232 ± 9 kJ/mol, ΔE -136 ± 2 kJ/mol
boron trifluoride: F.FCSCB(F)F, barrier 259 ± 2 kJ/mol, ΔE 131 ± 2 kJ/mol
formic acid: O.O=CCSCF, barrier 330 ± 2 kJ/mol, ΔE 40 ± 2 kJ/mol
methyl vinyl ether: CO[C@H](C)[C@@H](F)SC, barrier 332 ± 3 kJ/mol, ΔE -101 ± 2 kJ/mol
trimethylamine: CCSCF.CNC, barrier 392 ± 2 kJ/mol, ΔE -17 ± 2 kJ/mol
trimethylphosphine: C.CP(C)CSCF, barrier 438 ± 2 kJ/mol, ΔE -6 ± 2 kJ/mol